Hydrogen transfer between molecules: 10 computed examples (electronic energies, gas phase; relative to the pair in contact; products in contact; from a machine-learned potential)

(barrier, reaction energy; kcal/mol)
- C[O-].Cc1ccco1 → CO.[CH2-]c1ccco1: 6.1 ± 0.3, +1.6 ± 0.3
- CCc1ccco1.C[O-] → CCc1c[c-]co1.CO: 6.4 ± 0.4, +5.8 ± 0.4
- O=Cc1ccc(C(F)(F)F)cc1.[OH-] → O.[O-]/C=C1/C=C=C(C(F)(F)F)C=C1: 7.4 ± 0.9, +2.1 ± 0.9
- C=C[O-].CC(=O)Cc1ccco1 → C=C([O-])Cc1ccco1.C=CO: 8.9 ± 0.5, +3.7 ± 0.5
- CC(=O)Cc1ccco1.[OH-] → CC(=O)Cc1[c-]cco1.O: 10.3 ± 0.4, +7.3 ± 0.4
- C=[NH2+].CC(C)(C)c1ccco1 → C=N.CC(C)(C)C1=[O+]CC=C1: 15.2 ± 0.8, +7.5 ± 0.8
- C=[NH2+].c1ccoc1 → C1=CC[O+]=C1.C=N: 19.6 ± 0.6, +16.9 ± 0.5
- CC(C)c1ccco1.[NH4+] → CC(C)C1C=CC=[O+]1.N: 19.8 ± 0.6, +15.3 ± 0.6
- N#CCC=O.[C-]#N → C#N.N#CC[C-]=O: 24.0 ± 0.5, +23.0 ± 0.5
- CC#[O+].OCCc1ccco1 → C=C=O.OCCC1=CCC=[O+]1: 26.3 ± 0.4, +19.0 ± 0.4